Calculated reactions, lowest barriers found (electronic energies, gas phase; reactants and products apart; ±2 kJ/mol)

C=C.CBC
1. CCB(C)C; activation energy 6 kJ/mol, energy change -147 kJ/mol  (addition)
2. CBCCC; activation energy 86 kJ/mol, energy change -98 kJ/mol
3. C=CB(C)C.[H][H]; activation energy 103 kJ/mol, energy change -1 kJ/mol
4. C.C=CBC; activation energy 134 kJ/mol, energy change -26 kJ/mol

* * *

C=CC1CC1.CBC
1. CB(C)C(C)C1CC1; activation energy 16 kJ/mol, energy change -131 kJ/mol  (addition)
2. C=C(B(C)C)C1CC1.[H][H]; activation energy 110 kJ/mol, energy change 3 kJ/mol
3. C.CB/C=C/C1CC1; activation energy 134 kJ/mol, energy change -38 kJ/mol

* * *

C=CCC.CBC
1. CCCCB(C)C; activation energy -2 kJ/mol, energy change -137 kJ/mol  (addition)
2. CCC(C)B(C)C; activation energy 11 kJ/mol, energy change -134 kJ/mol  (addition)
3. CBC(CC)CC; activation energy 92 kJ/mol, energy change -83 kJ/mol
4. CC/C=C/B(C)C.[H][H]; activation energy 99 kJ/mol, energy change -9 kJ/mol
5. C=CC(C)B(C)C.[H][H]; activation energy 123 kJ/mol, energy change 14 kJ/mol
6. C=CCCB(C)C.[H][H]; activation energy 132 kJ/mol, energy change 16 kJ/mol
7. C.C=C(BC)CC; activation energy 147 kJ/mol, energy change -24 kJ/mol